Easiest reactions found, calculated (gas phase, electronic energies; products apart; from a machine-learned potential, ±2 kJ/mol)

C#CCCC(O)(CC(=O)O)OC
→ C#CCCC(=O)OC.C=C(O)O: energy change 105 kJ/mol, Ea = 180 kJ/mol
→ C#CCCC(=O)CC(=O)O.CO: energy change 61 kJ/mol, Ea = 208 kJ/mol  (loss of methanol)
→ COC1(O)CC=C=CC(O)(O)C1: energy change 96 kJ/mol, Ea = 280 kJ/mol
→ C#CCCC(O)(C=C=O)OC.O: energy change 164 kJ/mol, Ea = 340 kJ/mol  (loss of water)
→ C#CCC.COC(=O)CC(=O)O: energy change 5 kJ/mol, Ea = 366 kJ/mol